Loss of methanethiol, calculated barrier (electronic energies, gas phase; closed-shell steps only; ±0.7 kcal/mol)

barrier in kcal/mol
CS[C@]1(O)OC=C(C)[C@H](N)P1 | CC1=COC(O)=PC1N.CS | 52.1
BC#CCSSC | BC#CC=S.CS | 59.9
CCC(O)(SC)SN | CCC(=O)SN.CS | 45.0
CN[C@H](CO)[C@H](C)SC | C=CC(CO)NC.CS | 76.8
CSC(C)(C)C(C)(O)Br | C=C(C)C(C)(O)Br.CS | 70.6
CSC(C)(C)C(C)(O)Br | CC(C)(C)C(=O)Br.CS | 67.0
CSC(=O)C1CO1 | CS.O=C=C1CO1 | 73.9
CCC[C@](O)(CS)[C@H](N)F | CCCC(=O)C(N)F.CS | 93.0